Calculated relative energies of isomers, kcal/mol (electronic energies, gas phase; best shapes found; from a machine-learned potential, ±0.6 kcal/mol)

| isomer | energy |
|---|---|
| CC1NC(N)=C(Cl)N1 | 0.0 |
| C/C=N/C(N)C(=N)Cl | 2.1 |
| C/C=[NH+]/[C-](Cl)C(=N)N | 16.6 |
| C/C=[NH+]\[C-](Cl)C(=N)N | 19.3 |
| CC1[N-]C(Cl)=C(N)[NH2+]1 | 30.8 |
| CC1NC(Cl)=C([NH-])[NH2+]1 | 42.1 |

| isomer | energy |
|---|---|
| CO[C@]1(C)C[C@@H](C)CCO1 | 0.0 |
| CCO[C@]1(C)OC[C@@H]1CC | 19.1 |
| C/C=C/C(C)(OC)OCC | 22.3 |